Calculated reactions, lowest barriers found (gas phase, no zero-point energy; reactants and products apart; closed-shell steps only)

Start: FC(=S)C1CC1
→ FC1=CCCS1: barrier 51.7 ± 2.0 kcal/mol; ΔE = -10.7 ± 0.4 kcal/mol  ([1,3] shift of a group)
→ C=C/C=C(/F)S: barrier 54.1 ± 2.0 kcal/mol; ΔE = 3.6 ± 0.4 kcal/mol
→ C/C=C\C(F)=S: barrier 58.4 ± 2.1 kcal/mol; ΔE = -5.5 ± 0.4 kcal/mol
→ F[C@]12CC[C@H]1S2: barrier 61.7 ± 2.0 kcal/mol; ΔE = 10.0 ± 0.4 kcal/mol
→ F.S=C=C1CC1: barrier 65.5 ± 0.4 kcal/mol; ΔE = 31.5 ± 0.4 kcal/mol  (loss of hydrogen fluoride)
→ FC(S)=C1CC1: barrier 70.5 ± 0.4 kcal/mol; ΔE = 23.1 ± 0.4 kcal/mol  ([1,3] hydrogen shift)
→ C=C(C)C(F)=S: barrier 77.4 ± 2.1 kcal/mol; ΔE = -8.0 ± 0.4 kcal/mol
→ F[C@]12C[C@H]1CS2: barrier 79.5 ± 2.0 kcal/mol; ΔE = 16.2 ± 0.4 kcal/mol
Start: CC1(Cl)CC2=C1O2
→ C=C1O/C1=C(/C)Cl: barrier 28.5 ± 2.1 kcal/mol; ΔE = -71.2 ± 2.1 kcal/mol  (ring opening)
Start: COC(=C=CS)CO
→ CO/C(=C/C=S)CO: barrier 40.9 ± 0.6 kcal/mol; ΔE = -20.0 ± 0.6 kcal/mol  ([1,3] hydrogen shift)
→ COC1(/C=C/S)CO1: barrier 42.3 ± 0.6 kcal/mol; ΔE = -3.8 ± 0.6 kcal/mol
→ CO.OCC#CC=S: barrier 46.0 ± 0.6 kcal/mol; ΔE = 20.4 ± 0.6 kcal/mol  (loss of methanol)
→ C=O.OCC#CCS: barrier 52.4 ± 0.6 kcal/mol; ΔE = 16.5 ± 0.6 kcal/mol  (loss of formaldehyde)
→ C=O.COC#CCS: barrier 56.8 ± 0.6 kcal/mol; ΔE = 32.6 ± 0.6 kcal/mol  (loss of formaldehyde)
→ C#C/C(=C/O)OC.S: barrier 63.1 ± 0.6 kcal/mol; ΔE = 17.8 ± 0.6 kcal/mol  (loss of hydrogen sulfide)
→ C=C(C#CS)OC.O: barrier 72.5 ± 0.6 kcal/mol; ΔE = 11.4 ± 0.6 kcal/mol  (loss of water)
Start: C=CO/C(F)=C(\Br)CC
→ C#C.CCC(Br)C(=O)F: barrier 50.7 ± 0.6 kcal/mol; ΔE = 6.2 ± 0.6 kcal/mol  (loss of acetylene)
→ C/C=[O+]\[C-](F)/C(Br)=C/C: barrier 67.0 ± 0.7 kcal/mol; ΔE = 44.4 ± 0.6 kcal/mol  ([1,6] hydrogen shift)
→ C/C=[O+]\[C-](F)/C(Br)=C\C: barrier 67.6 ± 0.6 kcal/mol; ΔE = 44.9 ± 0.6 kcal/mol  ([1,6] hydrogen shift)
→ C#C.CC/C(Br)=C(/O)F: barrier 78.4 ± 0.6 kcal/mol; ΔE = 29.1 ± 0.6 kcal/mol  (loss of acetylene)
→ C=CO[C@@]1(F)[C@@H](Br)[C@H]1C: barrier 82.5 ± 0.6 kcal/mol; ΔE = 7.6 ± 0.6 kcal/mol
Start: C1=CNPC1.CC1=C(CS)NO1
→ C[C@]1([C@@H]2CNPC2)ON=C1CS: barrier 29.6 ± 0.9 kcal/mol; ΔE = -36.8 ± 0.8 kcal/mol  (addition)
→ C=C1ON[C@]1(CS)[C@@H]1CCPN1: barrier 38.0 ± 0.8 kcal/mol; ΔE = -26.6 ± 0.8 kcal/mol  (addition)
Start: CCP(C(C)Br)N(C)C
→ Br.C=CP(CC)N(C)C: barrier 55.6 ± 0.6 kcal/mol; ΔE = 23.9 ± 0.7 kcal/mol  (loss of hydrogen bromide)
→ CC(Br)[PH]1(N(C)C)CC1: barrier 78.8 ± 0.6 kcal/mol; ΔE = 51.6 ± 0.6 kcal/mol
→ C/C=P/N(C)C.CCBr: barrier 90.3 ± 0.6 kcal/mol; ΔE = 24.6 ± 0.6 kcal/mol
→ C/C(Br)=P\N(C)C.CC: barrier 96.3 ± 0.6 kcal/mol; ΔE = 27.7 ± 0.6 kcal/mol  (loss of ethane)
→ CC(Br)CP(C)N(C)C: barrier 115.3 ± 0.6 kcal/mol; ΔE = -0.9 ± 0.6 kcal/mol
Start: C[SiH2]C(C)Cl.S=C1CCO1
→ C[C@H](Cl)[Si@@H](C)S[C@H]1CCO1: barrier 34.9 ± 0.7 kcal/mol; ΔE = -30.7 ± 0.7 kcal/mol  (addition)
→ C[C@H](Cl)[Si@H](C)[C@]1(S)CCO1: barrier 58.5 ± 0.7 kcal/mol; ΔE = -13.1 ± 0.7 kcal/mol  (addition)
Start: C=C1O[C@H]2C[C@]1(O)S2
→ C=C1OC([S-])CC1=[OH+]: barrier 33.1 ± 2.1 kcal/mol; ΔE = 31.9 ± 2.1 kcal/mol  (ring opening)
→ C=C(O)C(=C)OC=S: barrier 35.0 ± 0.6 kcal/mol; ΔE = -1.1 ± 0.6 kcal/mol
→ C=C1OC(S)CC1=O: barrier 40.2 ± 0.8 kcal/mol; ΔE = -21.1 ± 0.6 kcal/mol
→ C=COC(=C)C(O)=S: barrier 42.1 ± 0.6 kcal/mol; ΔE = -3.5 ± 0.6 kcal/mol
→ C=C1OC(C)SC1=O: barrier 74.7 ± 0.6 kcal/mol; ΔE = -29.2 ± 0.6 kcal/mol
Start: C=C(C)/N=N/C[SiH3]
→ CC1=NN(C[SiH3])C1: barrier 40.4 ± 0.5 kcal/mol; ΔE = 9.7 ± 0.5 kcal/mol  (ring closure (ring of 4))
→ C=N/N=C(/C)C[SiH3]: barrier 53.5 ± 0.5 kcal/mol; ΔE = -9.2 ± 0.5 kcal/mol  ([1,5] shift of a group)
→ C=C(C)/N=[NH+]/C[SiH2-]: barrier 54.2 ± 0.5 kcal/mol; ΔE = 38.6 ± 2.1 kcal/mol  ([1,3] hydrogen shift)
→ C=C(C)N/N=C\[SiH3]: barrier 57.8 ± 0.5 kcal/mol; ΔE = 0.8 ± 0.5 kcal/mol  ([1,3] hydrogen shift)
→ CC(C)=N/N=C/[SiH3]: barrier 62.6 ± 2.1 kcal/mol; ΔE = -7.3 ± 0.5 kcal/mol  ([1,5] hydrogen shift)
→ CC(C)=NN1C[SiH2]1: barrier 64.8 ± 0.5 kcal/mol; ΔE = 1.0 ± 0.5 kcal/mol
Start: C=C1NC(C)CCO1
→ CC1=NC(C)CCO1: barrier 52.4 ± 0.6 kcal/mol; ΔE = -14.8 ± 0.6 kcal/mol  ([1,3] hydrogen shift)
→ C=CCCOC(C)=N: barrier 54.2 ± 0.6 kcal/mol; ΔE = 2.0 ± 0.6 kcal/mol
→ C=CC(C)NC(C)=O: barrier 60.5 ± 0.6 kcal/mol; ΔE = -15.2 ± 0.6 kcal/mol
→ C/C=C/COC(C)=N: barrier 69.8 ± 0.6 kcal/mol; ΔE = 0.5 ± 0.6 kcal/mol
→ C=C=NC(C)CCO: barrier 74.4 ± 0.6 kcal/mol; ΔE = 17.3 ± 0.6 kcal/mol
→ C=C(N)OC/C=C/C: barrier 76.5 ± 0.6 kcal/mol; ΔE = 12.8 ± 0.6 kcal/mol
→ C=CC(C)NC(=C)O: barrier 78.9 ± 0.6 kcal/mol; ΔE = 10.1 ± 0.6 kcal/mol
→ C=CCCOC(=C)N: barrier 80.5 ± 0.6 kcal/mol; ΔE = 14.2 ± 0.6 kcal/mol
Start: C/C(S)=N\O.C=C1CCC1=O
→ C[C@](S)(N=O)[C@@]1(C)CCC1=O: barrier 34.9 ± 0.8 kcal/mol; ΔE = -8.8 ± 0.8 kcal/mol  (addition)
→ C/C(S)=N\OCC1=C(O)CC1: barrier 36.6 ± 0.8 kcal/mol; ΔE = -6.3 ± 0.8 kcal/mol  (addition)
→ C=C(S)N(O)C1(O)CCC1=C: barrier 39.9 ± 0.8 kcal/mol; ΔE = 7.9 ± 0.8 kcal/mol  (addition)
→ C/C(S)=N\OC1(C)CCC1=O: barrier 48.6 ± 0.8 kcal/mol; ΔE = -20.7 ± 0.8 kcal/mol  (addition)
Start: CC1C=NO1.COC(=S)CF
→ CO/C(=C/F)S[C@H]1NO[C@@H]1C: barrier 37.7 ± 0.8 kcal/mol; ΔE = 4.6 ± 0.8 kcal/mol  (addition)
→ CO/C(=C/F)SN1CC(C)O1: barrier 49.4 ± 0.8 kcal/mol; ΔE = 10.3 ± 0.8 kcal/mol  (addition)